Loss of hydrogen cyanide: 6 computed examples (gas phase, electronic energies; products apart; closed-shell steps only; machine-learned potential)

reaction energy, barrier in kJ/mol
- C=C=C(NN=C)C(O)Cl → C#N.C=CC(=N)C(O)Cl: -138 ± 3, 177 ± 3
- C=NC(C#N)(C=S)COSC → C#N.CSOCC(=C=N)C=S: 57 ± 3, 206 ± 3
- C=CC(SC#N)C(C)(C)C → C#N.C=CC(=S)C(C)(C)C: 87 ± 3, 357 ± 9
- CC[C@@H](C)C[C@](C)(C#N)C=N → C#N.CCC(C)CC(C)=C=N: 137 ± 3, 207 ± 3
- C=NC(O)C(=S)C(C)=O → C#N.CC(=O)/C(S)=C\O: -11 ± 3, 161 ± 3
- C=NC(O)C(=S)C(C)=O → C#N.CC(=O)/C(S)=C/O: -6 ± 3, 126 ± 3